Calculated barriers (electronic energies, gas phase)

reactant: C/[C:1](N)=C(\F)[CH2:2][S:3]N
product: C[C:1](N)(C(F)=[CH2:2])[S:3]N
bonds: broken C2-S3; formed C1-S3
barrier: 1.54 ± 0.02 eV

reactant: C/C(=C(\F)[CH2:2][S:3]N)[NH2:1]
product: CC(C(F)=[CH2:2])=[NH:1].N[SH:3]
bonds: broken N1-H4, C2-S3; formed S3-H4
barrier: 1.83 ± 0.03 eV

reactant: C/[C:1](N)=C(\F)[CH2:2][S:3][NH2:4]
product: C[CH:1](N)C(F)=[CH2:2].[S:3]=[NH:4]
bonds: broken C2-S3, N4-H5; formed C1-H5
barrier: 2.10 ± 0.02 eV

reactant: C/C(N)=C(\F)[CH2:1][S:2][NH2:3]
product: C/C(N)=C(\F)[CH:1]=[S:2].[NH3:3]
bonds: broken C1-H4, S2-N3; formed N3-H4
barrier: 2.45 ± 0.02 eV

reactant: C/C(N)=[C:1](\[F:2])[CH2:3]SN
product: CC(N)=[C:1]=[CH:3]SN.[FH:2]
bonds: broken C1-F2, C3-H4; formed F2-H4
barrier: 3.17 ± 0.02 eV


reactant: C[Si@]1(C([NH2:1])=[O:2])CN[C@H](C#N)C1
product: C[Si@]1(C(=[NH:1])[OH:2])CN[C@H](C#N)C1
bonds: broken N1-H3; formed O2-H3
barrier: 2.04 ± 0.03 eV

reactant: C[Si@@]1([C:1](N)=[O:2])C[C@@H](C#N)[NH:3]C1
product: C[Si@@]12C[C@@H](C#N)[N:3](C1)[C@:1]2(N)[OH:2]
bonds: broken N3-H4; formed C1-N3, O2-H4
barrier: 2.95 ± 0.03 eV

reactant: C[Si@@]1(C(N)=O)C[NH:1][C@@H:2](C#N)[CH2:3]1
product: C[Si](C/[N:1]=[CH:2]/C#N)(C(N)=O)[CH3:3]
bonds: broken N1-H4, C2-C3; formed C3-H4
barrier: 3.18 ± 0.09 eV

reactant: C[Si@:1]1([C:2](=O)[NH2:3])CN[C@H](C#N)C1
product: C[Si@@H:1]1CN[C@H](C#N)C1.O=[C:2]=[NH:3]
bonds: broken Si1-C2, N3-H4; formed Si1-H4
barrier: 3.44 ± 0.03 eV

reactant: C[Si@@]1(C(N)=O)C[C@@H:3](C#[N:4])[NH:2][CH2:1]1
product: C[Si](C[CH:3]=C=[NH:4])(C(N)=O)[CH:1]=[NH:2]
bonds: broken C1-H5, N2-C3; formed N4-H5
barrier: 3.60 ± 0.03 eV